Computed reactions, easiest found (gas phase, no zero-point energy; reactants and products apart; closed-shell steps only; ±0.6 kcal/mol)

**C=CC(C)C=O.S[C@@]12CO[C@@H]1C2**
1. C=C[C@H](C)[C@@H](O)S[C@@]12CO[C@@H]1C2; barrier 35.5 kcal/mol; ΔE -14.9 kcal/mol  (addition)
2. C[C@H](C=O)[C@H](C)S[C@@]12CO[C@@H]1C2; barrier 39.8 kcal/mol; ΔE -24.5 kcal/mol  (addition)

---

**CCC(C)(CC)C(C)=N**
1. C=C.CC/C(C)=C(\C)N; barrier 61.4 kcal/mol; ΔE 29.5 kcal/mol  (loss of ethylene)
2. C=C(N)C(C)(CC)CC; barrier 65.5 kcal/mol; ΔE 5.5 kcal/mol  ([1,3] hydrogen shift)
3. C.CCC(C)(C#N)CC; barrier 98.1 kcal/mol; ΔE 1.6 kcal/mol  (loss of methane)
4. CC#N.CCC(C)CC; barrier 99.0 kcal/mol; ΔE 5.7 kcal/mol